[1,3] hydrogen shift: 6 computed examples (electronic energies, gas phase; closed-shell steps only; ±0.6 kcal/mol)

barrier in kcal/mol
CC(S)(NO)C(=O)C#N | CC([S-])([NH2+]O)C(=O)C#N | 30.1
CCCC(=O)NO | CCC/C(O)=N\O | 44.9
B/C=C(\N)C(C)(F)OC | BCC(=N)C(C)(F)OC | 52.8
CC(=O)CC(=O)NO | CC(=O)/C=C(/O)NO | 57.6
FCC1CN1N1CC1 | FCC1C[NH+]1N1[CH-]C1 | 70.4
FCNCCCl | FC[NH2+]C[CH-]Cl | 74.0